Calculated relative energies of isomers, eV (gas phase, electronic energies; best shapes found; from a machine-learned potential, ±0.02 eV)

| isomer | energy |
|---|---|
| O=C(CO)C(F)S | 0.00 |
| OCC(O)(F)C=S | 0.02 |
| OC1(F)COSC1 | 0.20 |
| O[C@]1(F)CO[C@H]1S | 0.48 |
| O[C@H]1[C@H](S)[C@]1(O)F | 0.79 |

| isomer | energy |
|---|---|
| C=C(C=O)/C=C/N | 0.00 |
| NC(=O)CC1=CC1 | 0.81 |
| N[C@H]1C=C2C[C@H]2O1 | 2.31 |

| isomer | energy |
|---|---|
| Br/C=C1/CCCSC1 | 0.00 |
| CC1CSC/C1=C\Br | 0.06 |
| BrC[C@]12CSC[C@H]1C2 | 0.20 |

| isomer | energy |
|---|---|
| CNSC(C)(O)CO | 0.00 |
| COC(C)(CO)SN | 0.34 |
| COC(CO)CSN | 0.41 |